Isomers, calculated energies in kJ/mol (electronic energies, gas phase; best shapes found; machine-learned potential)

| isomer | energy |
|---|---|
| C1=PCNC1 | 0 |
| C=CN1CP1 | 76 ± 2 |
| C=NCC=P | 82 ± 1 |
| C1PC2CN12 | 132 ± 1 |
| [CH2-][N+]1=CPC1 | 187 ± 2 |

| isomer | energy |
|---|---|
| CC1N=C(CN)C(Br)=CO1 | 0 |
| C[C@H]1N[C@@]2(CN2)C(Br)=CO1 | 65 ± 3 |
| C/C=N/[C@]1([C@H](Br)C=O)CN1 | 83 ± 3 |
| C/C=N/C1(/C(Br)=C\O)CN1 | 103 ± 3 |
| C/C=N\[C@]1([C@@H](Br)C=O)CN1 | 105 ± 3 |
| C=CO/C=C(/Br)C1(N)CN1 | 172 ± 3 |

| isomer | energy |
|---|---|
| CCCOC(=O)COC | 0 |
| COCC(=O)CCCO | 44 ± 2 |
| COC/C(O)=C/CCO | 84 ± 2 |

| isomer | energy |
|---|---|
| COC1=NCCCC1 | 0 |
| COC1=NCC(C)C1 | 5 ± 2 |
| COC1C=CCCN1 | 77 ± 2 |
| C=CCC/N=C\OC | 123 ± 2 |
| C=CCC(N=C)OC | 151 ± 2 |

| isomer | energy |
|---|---|
| B/C(CC(O)Cl)=[NH+]/[O-] | 0 |
| B/C(CC(O)Cl)=N\O | 19 ± 3 |
| B/C(=C\C(O)Cl)NO | 56 ± 3 |

| isomer | energy |
|---|---|
| C=C(O)C(=C)C(C)(F)CC | 0 |
| CCC(C)(F)C1=C(O)CC1 | 7 ± 3 |
| C=C1[C@](C)(O)[C@@H](C)[C@@]1(C)F | 18 ± 3 |
| CC[C@](C)(F)[C@]1(C)CC1=O | 42 ± 3 |
| C=C1O[C@]1(C)[C@](C)(F)CC | 71 ± 3 |

| isomer | energy |
|---|---|
| CSC(O)=C=CC=N | 0 |
| CSC(=O)C1=CC1N | 9 ± 2 |
| CSC([O-])=C=CC=[NH2+] | 34 ± 2 |

| isomer | energy |
|---|---|
| C=C(F)/C(=C/C)NC | 0 |
| C=C(F)/C(=C\C)NC | 1 ± 2 |
| CNC1=C(F)CC1C | 27 ± 2 |
| CCCC(F)=C=NC | 58 ± 2 |

| isomer | energy |
|---|---|
| CC/C(S)=C/CN/C(C)=N/O | 0 |
| C=CC(S)(CC)N(O)C(C)=N | 35 ± 3 |
| C=CC(S)(CC)N([O-])C(C)=[NH2+] | 49 ± 3 |
| C=CC([S-])(CC)[NH+](O)C(=C)N | 131 ± 3 |
| CCC1(S)C(C)[N+]1([O-])C(C)=N | 135 ± 3 |

| isomer | energy |
|---|---|
| C=NC(N)(C#N)COC | 0 |
| C=N/N=C/C(=N)COC | 91 ± 3 |
| C=N/N=C/C1(N)COC1 | 127 ± 3 |
| C=NN=C=C(N)COC | 185 ± 3 |
| CO/C=C(\N)C1=NN1C | 202 ± 3 |
| COCC(=N)C1=NN1C | 224 ± 3 |